Lowest calculated barriers found (gas phase, no zero-point energy; products apart; ±3 kJ/mol)

reactant: CN(/C=N/[C@@H](N)S)[C@H](N)Cl
product: CN(C=N)/C=N/C(N)S.Cl
reaction energy: 29 kJ/mol
barrier: 54 kJ/mol

reactant: CN(/C=N/[C@@H](N)S)[C@H](N)Cl
product: CN(/C=N/[C@@H]([NH3+])[S-])[C@H](N)Cl
reaction energy: 60 kJ/mol
barrier: 131 kJ/mol

reactant: CN(/C=N/[C@@H](N)S)[C@H](N)Cl
product: CN(/C=[NH+]/[C@@H](N)[S-])[C@H](N)Cl
reaction energy: 70 kJ/mol
barrier: 144 kJ/mol

reactant: CN(/C=N/[C@@H](N)S)[C@H](N)Cl
product: CN/C=N/C(N)S.N=CCl
reaction energy: 76 kJ/mol
barrier: 286 kJ/mol